Isomers by computed energy, kJ/mol (gas phase, electronic energies; best shapes found; ±3 kJ/mol)

CBOC(N)CC(F)(F)F  0
BOC(C)(N)CC(F)(F)F  43
C[BH2-]OC(=[NH2+])CC(F)(F)F  90
C[BH2-][OH+]/C(N)=C\C(F)(F)F  221
C[BH2-]O/C([NH3+])=C/C(F)(F)F  233

C/C(=C\Cl)C(F)Cl  0
C/C(CCl)=C(/F)Cl  9
C/C(Cl)=C(/F)CCl  10
C=C(C)C(F)(Cl)Cl  12

CC(=N)/C(F)=N/N  0
CC(N)(F)C#[N+][NH-]  127
CC1(F)N/C1=N\N  135

C[C@@H]1[C@@H](N)CC(=C=O)[C@@H]1C  0
CC(=C=O)[C@H](C)[C@H](C)C=N  50
CCC(C)C(=C=O)CC=N  50